Easiest reactions found, calculated (electronic energies, gas phase; products apart; closed-shell steps only; from a machine-learned potential, ±0.6 kcal/mol)

reaction, barrier, reaction energy (kcal/mol)
C/N=C1/CC=NNC1O>>C/N=C(\C=O)C/C=N\N,41.8,+10.0
C/N=C1/CC=NNC1O>>C/N=C(\C=O)CCN=N,46.1,+16.5
C/N=C1/CC=NNC1O>>C/N=C1\C=NN=CC1.O,55.2,+14.8
C/N=C1/CC=NNC1O>>C=NC1=CNN=CC1.O,57.7,+9.4
C/N=C1/CC=NNC1O>>CNC1=CC=NNC1O,62.7,-9.5